Calculated reactions (gas phase, no zero-point energy; relative to separate molecules; machine-learned potential, ±0.8 kcal/mol)

reactant: C=C(O)OCF.N=NC1=NS1
product: N=NC1(CC(=O)OCF)NS1
barrier: 3.9 kcal/mol

reactant: C=C(O)OCF.N=NC1=NS1
product: OC1(OCF)CNN=C2SN21
barrier: 22.6 kcal/mol

* * *

reactant: CN1C(=O)N1C.FC12[BH2-][S+]1C2
product: CN1C(OBC2(F)CS2)N1C
barrier: 6.0 kcal/mol

reactant: CN1C(=O)N1C.FC12[BH2-][S+]1C2
product: CN1C(=O)[N+]1(C)[BH-]1SCC1F
barrier: 18.0 kcal/mol